Lowest calculated barriers found (gas phase, electronic energies; reactants and products apart; closed-shell steps only; from a machine-learned potential)

From C=C1[C@@H](C)[C@@H](O)[C@@H]1Cl
* C/C(=C/Cl)C(C)C=O, barrier 50 ± 1 kcal/mol, ΔE = -14 ± 1 kcal/mol
* C=C(CC)C(Cl)C=O, barrier 78 ± 1 kcal/mol, ΔE = -10 ± 1 kcal/mol
* C=C(CCl)C(C)C=O, barrier 78 ± 1 kcal/mol, ΔE = -12 ± 1 kcal/mol

---

From NC(N=O)NS
* N=[SH]O/N=C\N, barrier 27 ± 1 kcal/mol, ΔE = 8 ± 1 kcal/mol  ([2,3] sigmatropic shift)
* NC(N=[SH+])N[O-], barrier 34 ± 1 kcal/mol, ΔE = 15 ± 1 kcal/mol  ([1,3] hydrogen shift)
* N=CNS.N=O, barrier 41 ± 2 kcal/mol, ΔE = 18 ± 2 kcal/mol
* N/C=N/S.N=O, barrier 43 ± 2 kcal/mol, ΔE = 16 ± 1 kcal/mol

---

From O=C(OCO)OCBr
* C=O.O=C(O)OCBr, barrier 24 ± 1 kcal/mol, ΔE = 17 ± 1 kcal/mol  (loss of formaldehyde)
* C=O.O=C(Br)OCO, barrier 56 ± 1 kcal/mol, ΔE = 26 ± 1 kcal/mol  (loss of formaldehyde)

---

From CCC1=C=CSCO1
* C#CC(=O)CC.C=S, barrier 26 ± 1 kcal/mol, ΔE = 10 ± 1 kcal/mol  (retro-[4+2] cycloaddition)
* C=O.CCC#CC=S, barrier 28 ± 1 kcal/mol, ΔE = 11 ± 1 kcal/mol  (retro-[4+2] cycloaddition)

---

From C/C(F)=C/CO.ClC1N=N1
* C=C(F)[C@@H](CO)N1N[C@H]1Cl, barrier 30 ± 1 kcal/mol, ΔE = -12 ± 1 kcal/mol  (addition)
* C[C@@H](F)[C@H](CO)N1N=C1Cl, barrier 42 ± 1 kcal/mol, ΔE = -4 ± 1 kcal/mol  (addition)
* C/C(F)=C/CON1NC1Cl, barrier 60 ± 1 kcal/mol, ΔE = 16 ± 1 kcal/mol  (addition)

---

From C=C(SC)/C(S)=C(\C)CC
* CCC1(C)CC(SC)=C1S, barrier 39 ± 1 kcal/mol, ΔE = 4 ± 1 kcal/mol  (ring closure (ring of 4))
* C=C(CC)/C(S)=C(\C)SC, barrier 40 ± 1 kcal/mol, ΔE = 2 ± 1 kcal/mol  ([1,5] hydrogen shift)
* C=C=C(S)C(=C)CC.CS, barrier 63 ± 1 kcal/mol, ΔE = 38 ± 1 kcal/mol  (loss of methanethiol)
* C.C=C(C)C(=S)C(=C)SC, barrier 67 ± 1 kcal/mol, ΔE = 19 ± 1 kcal/mol  (loss of methane)

---

From CC1=CB(N(C)O)CS1
* CC1=C[B-]2(CS1)O[NH+]2C, barrier 56 ± 1 kcal/mol, ΔE = 3 ± 1 kcal/mol
* CC1=[S+]CB(N(C)[O-])C1, barrier 58 ± 2 kcal/mol, ΔE = 50 ± 2 kcal/mol  ([1,4] hydrogen shift)
* CC1C=[B-]([N+](C)=O)CS1, barrier 80 ± 1 kcal/mol, ΔE = 40 ± 2 kcal/mol  ([1,5] hydrogen shift)
* CC1=CB(O)N(C)CS1, barrier 83 ± 1 kcal/mol, ΔE = -62 ± 1 kcal/mol

---

From COC(C#N)OCO
* C=O.COC(O)C#N, barrier 51 ± 1 kcal/mol, ΔE = 14 ± 1 kcal/mol  (loss of formaldehyde)
* COC=C=N.O=CO, barrier 57 ± 1 kcal/mol, ΔE = 20 ± 1 kcal/mol  (loss of formic acid)
* COC1OCOC1=N, barrier 62 ± 1 kcal/mol, ΔE = -8 ± 1 kcal/mol
* C=O.N=C=COCO, barrier 64 ± 1 kcal/mol, ΔE = 43 ± 1 kcal/mol  (loss of formaldehyde)
* N#CC1OCCO1.O, barrier 94 ± 1 kcal/mol, ΔE = -2 ± 1 kcal/mol  (loss of water)